[R]CNC(=O)CP(C)C: calculated barriers for 5 substituents R (electronic energies, gas phase; products apart; closed-shell steps only; lowest routes found; from a machine-learned potential, ±0.7 kcal/mol)

R = methoxycarbonyl: COC(=O)CNC(=O)CP(C)C → COC(=O)CN=C=O.CP(C)C

R,barrier / kcal/mol,reaction energy / kcal/mol
H,85.1,18.5
aminomethyl,86.8,18.9
fluoromethyl,87.0,19.9
methoxycarbonyl,87.1,20.3
formyl,90.5,19.9